Computed activation energies (gas phase, electronic energies; relative to separate molecules)

Reactant: CC(C)(C[OH2+])C(F)F
Product: CCC(C)([OH2+])C(F)F
Barrier: 23.6 ± 0.6 kcal/mol

Reactant: CC(C)(C[OH2+])C(F)F
Product: C[C@H](F)[C@](C)(F)C[OH2+]
Barrier: 31.3 ± 0.6 kcal/mol

Reactant: CC(C)(C[OH2+])C(F)F
Product: C.C[C+](CO)C(F)F
Barrier: 52.4 ± 0.6 kcal/mol

Reactant: CC(C)(C[OH2+])C(F)F
Product: CC(C)(C=[OH+])C(F)F.[H][H]
Barrier: 67.4 ± 0.6 kcal/mol

Reactant: CC(C)(CO)C[OH2+]
Product: CCC(C)([OH2+])CO
Barrier: 29.2 ± 0.3 kcal/mol

Reactant: CC(C)(CO)C[OH2+]
Product: CC1(C)C[OH+]C1.O
Barrier: 45.0 ± 0.3 kcal/mol

Reactant: CC(C)(CO)C[OH2+]
Product: CO.C[C+](C)CO
Barrier: 57.3 ± 0.3 kcal/mol

Reactant: C=C(C)/C(C#CC(C)Cl)=C/F
Product: CC1=C(C#C[C@H](C)Cl)[C@H](F)C1
Barrier: 36.7 ± 0.8 kcal/mol

Reactant: C=C(C)/C(C#CC(C)Cl)=C/F
Product: C=C(C)C(=C=C1CC1Cl)CF
Barrier: 81.5 ± 0.8 kcal/mol

Reactant: CSC1(N)OCC=C1F
Product: CS.Nc1occc1F
Barrier: 36.8 ± 0.7 kcal/mol

Reactant: CSC1(N)OCC=C1F
Product: CS.N=C1OCC=C1F
Barrier: 38.1 ± 0.6 kcal/mol

Reactant: CSC1(N)OCC=C1F
Product: C=S.NC1=C(F)CCO1
Barrier: 43.1 ± 0.6 kcal/mol

Reactant: CSC1(N)OCC=C1F
Product: CSC(=N)/C(F)=C\CO
Barrier: 48.1 ± 0.6 kcal/mol

Reactant: CSC1(N)OCC=C1F
Product: CS/C(N)=C(/F)CC=O
Barrier: 61.8 ± 0.6 kcal/mol

Reactant: CSC1(N)OCC=C1F
Product: CSc1occc1F.N
Barrier: 67.2 ± 0.6 kcal/mol

Reactant: C1#[PH]CC=C1.N=CC#CSN
Product: N=CC1=C(SN)C12C=CCP2
Barrier: -3.8 ± 0.8 kcal/mol

Reactant: CC(C)CN(C#[NH+])[N+](=O)[O-]
Product: CCC(C)O[N+](=O)N=C=N
Barrier: 30.1 ± 0.7 kcal/mol

Reactant: CC(C)CN(C#[NH+])[N+](=O)[O-]
Product: CC(C)(C)O[N+](=O)N=C=N
Barrier: 38.5 ± 0.7 kcal/mol

Reactant: CC(C)CN(C#[NH+])[N+](=O)[O-]
Product: C[C+](C)C.N=C=N[N+](=O)[O-]
Barrier: 39.0 ± 0.7 kcal/mol

Reactant: CC(C)CN(C#[NH+])[N+](=O)[O-]
Product: CC(C)C[N+]1=C=[NH+]ON1[O-]
Barrier: 44.8 ± 0.7 kcal/mol

Reactant: CC(C)CN(C#[NH+])[N+](=O)[O-]
Product: CC(C)CNC#N.O=[N+]=O
Barrier: 87.0 ± 0.7 kcal/mol

Reactant: C=CC(CF)CC(=C)S
Product: C[C@H]1CC(=S)C[C@@H]1CF
Barrier: 36.8 ± 0.7 kcal/mol

Reactant: C=CC(CF)CC(=C)S
Product: C[C@H]1CC(=S)C[C@H]1CF
Barrier: 37.4 ± 0.7 kcal/mol

Reactant: C=CC(CF)CC(=C)S
Product: FCC1CCCC(=S)C1
Barrier: 41.1 ± 0.6 kcal/mol

Reactant: C=CC(CF)CC(=C)S
Product: C=C(S)CC/C=C/CF
Barrier: 41.4 ± 0.7 kcal/mol

Reactant: C=CC(CF)CC(=C)S
Product: C=C1C[C@H](CF)[C@@H](C)S1
Barrier: 51.0 ± 2.1 kcal/mol

Reactant: C=CC(CF)CC(=C)S
Product: C=CC(=C)CC(=C)S.F
Barrier: 63.2 ± 0.6 kcal/mol

Reactant: C=CC(CF)CC(=C)S
Product: FCC1C=C(S)CCC1
Barrier: 68.4 ± 0.6 kcal/mol

Reactant: C=CC(CF)CC(=C)S
Product: C[C@H]1C=C(S)C[C@@H]1CF
Barrier: 91.4 ± 0.6 kcal/mol

Reactant: C[C@](F)(ON)[C@@](N)(O)F
Product: CC(F)(ON)C(N)=O.F
Barrier: 30.3 ± 0.6 kcal/mol

Reactant: C[C@](F)(ON)[C@@](N)(O)F
Product: CC(F)(ON)C(=O)F.N
Barrier: 35.7 ± 0.6 kcal/mol

Reactant: C[C@](F)(ON)[C@@](N)(O)F
Product: CC(F)(ON)C(=N)O.F
Barrier: 45.7 ± 0.6 kcal/mol

Reactant: C[C@](F)(ON)[C@@](N)(O)F
Product: C=C(ON)C(N)(O)F.F
Barrier: 60.8 ± 0.6 kcal/mol

Reactant: C[C@](F)(ON)[C@@](N)(O)F
Product: CC(F)(ON)C(=N)F.O
Barrier: 64.6 ± 0.7 kcal/mol